Computed reactions, easiest found (gas phase, no zero-point energy; reactants and products apart; closed-shell steps only; machine-learned potential)

reaction, barrier, reaction energy (kcal/mol)
NCCOCNO>>C=NO.NCCO  60 ± 1  8 ± 1
NCCOCNO>>N=COCCN.O  66 ± 1  -34 ± 1
NCCOCNO>>NCCONCO  78 ± 1  0 ± 1
C/N=C1\C=C(C)OC1>>CNc1coc(C)c1  69 ± 1  -3 ± 1
C/N=C1\C=C(C)OC1>>C/N=C1/[CH-][O+]=C(C)C1  74 ± 1  46 ± 2
C/N=C1\C=C(C)OC1>>C=C=C/C(CO)=N\C  84 ± 1  31 ± 1
C/N=C1\C=C(C)OC1>>C=NC1=CC(C)OC1  95 ± 1  14 ± 1
C/N=C1\C=C(C)OC1>>CC#C/C(CO)=N\C  108 ± 1  27 ± 1
N#CC1SC1=O.NC1PC12CC2>>N#CC(S)=C=O.NC1PC12CC2  16 ± 1  -2 ± 1
C[C@]1(CF)OCC[C@@H]1N>>C=C(CF)C(N)CCO  69 ± 1  14 ± 1
C[C@]1(CF)OCC[C@@H]1N>>C=C(C)OCC[C]N.F  69 ± 1  56 ± 1
C[C@]1(CF)OCC[C@@H]1N>>CC1(CF)C=CCO1.N  70 ± 1  15 ± 1
C[C@]1(CF)OCC[C@@H]1N>>C[C@@]1(F)C[C@@H](N)CCO1  76 ± 1  -15 ± 1
C[C@]1(CF)OCC[C@@H]1N>>CC(CF)OCCC=N  100 ± 1  16 ± 1
C[C@]1(CF)OCC[C@@H]1N>>CCOC(C)(C=N)CF  104 ± 1  15 ± 1
CC(=O)CCS(=O)(=O)Cl.P>>CC(=O)CCS(=O)(O)(P)Cl  63 ± 1  43 ± 1
CC(=O)CCS(=O)(=O)Cl.P>>CC(CCS(=O)(=O)Cl)OP  65 ± 1  -16 ± 1
CC(=O)CCS(=O)(=O)Cl.P>>CC(=O)CCS(=O)(O)=[PH2]Cl  69 ± 1  26 ± 1
CC(=O)CCS(=O)(=O)Cl.P>>CC(=O)CC[SH](=O)(Cl)OP  77 ± 1  32 ± 1
CC(=O)N(C)CS>>CC(=O)[NH+](C)C[S-]  42 ± 1  36 ± 1
CC(=O)N(C)CS>>C=NC.CC(=O)S  55 ± 1  29 ± 1
CC(=O)N(C)CS>>C=C(O)N(C)CS  66 ± 1  24 ± 1
CC(=O)N(C)CS>>C/N=C(\C)OCS  70 ± 1  18 ± 1
CC(=O)N(C)CS>>C.C=S.CN=C=O  84 ± 1  38 ± 1